[3+2] cycloaddition: 7 computed examples (gas phase, no zero-point energy; relative to separate molecules; closed-shell steps only)

reaction energy, barrier in eV
C#CSC.C=[N+](C)[O-]>>CSC1=CCN(C)O1  -2.05 ± 0.03  0.48 ± 0.02
C#Cc1ccc(C#N)cc1.O=[N+]([O-])O>>C#C[C@@]12C=CC(C#N)=C[C@@H]1ON(O)O2  1.36 ± 0.04  2.20 ± 0.04
C#CCO.C#[N+][O-]>>OCc1cnoc1  -3.45 ± 0.02  0.54 ± 0.02
C#CS(C)=O.C#[N+][O-]>>CS(=O)c1cnoc1  -3.57 ± 0.03  0.29 ± 0.03
C#CCC=C.O=[O+][O-]>>C#CCC1COOO1  -2.47 ± 0.01  0.19 ± 0.02
C#CC=C.C#[N+][O-]>>C=Cc1ccno1  -3.54 ± 0.02  0.58 ± 0.02
C#Cc1ccc(F)cc1.O=[O+][O-]>>C#CC1=C[C@@H]2OOO[C@]2(F)C=C1  -1.26 ± 0.04  0.58 ± 0.04